[R]CC(N)(O)CC#C (loss of water): computed barriers against R (electronic energies, gas phase; products apart; closed-shell steps only; lowest routes found; machine-learned potential, ±0.7 kcal/mol)

R = trimethylsilyl: C#CCC(N)(O)C[Si](C)(C)C → C#CCC(=N)C[Si](C)(C)C.O

barrier, reaction energy (kcal/mol)
trimethylsilyl: 52.6, 10.5
silyl: 55.3, 14.2
H: 55.5, 13.9
methylsulfonyl: 55.9, 15.0
2-oxopropyl: 56.0, 10.8
acetyl: 56.3, 14.4
2-furyl: 57.3, 15.8
cyanomethyl: 57.8, 13.3
amino: 58.6, 15.7
methoxycarbonyl: 60.5, 16.0